Calculated reactions and barriers (electronic energies, gas phase; products apart)

reactant: C=C1C[C:1]([CH3:2])([F:3])N1
product: C=C1C[C:1](=[CH2:2])N1.[FH:3]
bonds: broken C1–F3, C2–H4; formed F3–H4
barrier: 202 ± 2 kJ/mol
reaction energy: 85 ± 2 kJ/mol

reactant: C=C1C[C:1](C)([F:2])[NH:3]1
product: C=C1C[C:1](C)=[N:3]1.[FH:2]
bonds: broken C1–F2, N3–H4; formed F2–H4
barrier: 202 ± 2 kJ/mol
reaction energy: 71 ± 2 kJ/mol

reactant: C=C1N[C:2](C)([F:3])[CH2:1]1
product: C=C1N[C:2](C)=[CH:1]1.[FH:3]
bonds: broken C1–H4, C2–F3; formed F3–H4
barrier: 209 ± 2 kJ/mol
reaction energy: 108 ± 2 kJ/mol

reactant: CC1(F)NC(=[CH2:1])[CH2:2]1
product: CC1(F)NC([CH3:1])=[CH:2]1
bonds: broken C2–H3; formed C1–H3
barrier: 359 ± 2 kJ/mol
reaction energy: 31 ± 2 kJ/mol

reactant: N#[C:1]/[N:2]=[N:3]\[CH:4](CSN)/N=[CH:5]\Br
product: N#[C:1][CH:5](Br)/N=[CH:4]/CSN.[N:2]#[N:3]
bonds: broken C1–N2, N3–C4; formed C1–C5
barrier: 105 ± 3 kJ/mol
reaction energy: -268 ± 3 kJ/mol

reactant: N#[C:1]/[N:2]=[N:3]\[CH:4](CSN)/N=C\Br
product: N#[CH:1].NSC[C:4]#[N+][CH-]Br.[N:2]#[N:3]
bonds: broken C1–N2, N3–C4, C4–H5; formed C1–H5
barrier: 139 ± 3 kJ/mol
reaction energy: -49 ± 3 kJ/mol

reactant: N#C/N=N\C(CS[NH2:1])/[N:2]=[CH:3]\Br
product: N#C/N=N\[C@H]1CS[NH:1][C@@H:3](Br)[NH:2]1
bonds: broken N1–H4; formed N1–C3, N2–H4
barrier: 247 ± 3 kJ/mol
reaction energy: -38 ± 3 kJ/mol

reactant: CC(C)(C)C(=[O:1])[O:2][CH2:3][OH:4]
product: CC(C)(C)C([OH:1])=[O:2].[CH2:3]=[O:4]
bonds: broken O2–C3, O4–H5; formed O1–H5
barrier: 99 ± 2 kJ/mol
reaction energy: 71 ± 2 kJ/mol

reactant: CC(C)(C)[C:1](=O)[O:2][CH2:3]O
product: CC(C)(C)[CH:1]=O.O[CH:3]=[O:2]
bonds: broken C1–O2, C3–H4; formed C1–H4
barrier: 276 ± 2 kJ/mol
reaction energy: 61 ± 2 kJ/mol

reactant: CC(C)(C)C(=O)O[CH2:1][OH:2]
product: CC(C)(C)C(=O)O[CH:1]=[O:2].[H:3][H:4]
bonds: broken C1–H3, O2–H4; formed H3–H4
barrier: 393 ± 2 kJ/mol
reaction energy: 111 ± 2 kJ/mol

reactant: C#CC(C)(C)[C@@H:1](C)[C@@H:2](CO)[Cl:3]
product: C#CC(C)(C)/[C:1](C)=[CH:2]\CO.[ClH:3]
bonds: broken C1–H4, C2–Cl3; formed Cl3–H4
barrier: 222 ± 3 kJ/mol
reaction energy: 97 ± 3 kJ/mol

reactant: C[C:2](C)(C#[CH:1])[C@H:3]([C@H](Cl)CO)[CH3:4]
product: C[C:2](C)=C=[CH2:1].OCC(Cl)[CH:3]=[CH2:4]
bonds: broken C2–C3, C4–H5; formed C1–H5
barrier: 255 ± 3 kJ/mol
reaction energy: 88 ± 3 kJ/mol

reactant: C#C[C:1](C)(C)[C@@H:2](C)[C@@H:3](CO)[Cl:4]
product: C#C[C:1](C)(C)[C@@H:3](CO)[C@@H:2](C)[Cl:4]
bonds: broken C1–C2, C3–Cl4; formed C1–C3, C2–Cl4
barrier: 283 ± 3 kJ/mol
reaction energy: 5 ± 3 kJ/mol

reactant: C#CC(C)(C)[C@@H](C)[C@H:1](Cl)[CH2:2][OH:3]
product: C#CC(C)(C)C(C)[C:1](Cl)=[CH2:2].[OH2:3]
bonds: broken C1–H4, C2–O3; formed O3–H4
barrier: 320 ± 3 kJ/mol
reaction energy: 47 ± 3 kJ/mol

reactant: C#[C:1][C:2](C)([C@@H](C)[C@H](Cl)CO)[CH3:3]
product: C#[CH:1].C[C@@H]([C@H](Cl)CO)[C:2](C)=[CH2:3]
bonds: broken C1–C2, C3–H4; formed C1–H4
barrier: 418 ± 3 kJ/mol
reaction energy: 109 ± 3 kJ/mol

reactant: C#CC(C)(C)[C@@H](C)[C@H:1](Cl)[CH2:2][OH:3]
product: C#CC(C)(C)C(C)[CH2:1]Cl.[CH2:2]=[O:3]
bonds: broken C1–C2, O3–H4; formed C1–H4
barrier: 459 ± 3 kJ/mol
reaction energy: 81 ± 3 kJ/mol